Easiest computed reactions found for C=Cc1cccs1, by partner (gas phase, electronic energies; relative to separate molecules; closed-shell steps only; from a machine-learned potential, ±0.8 kcal/mol)

| partner | products | barrier (kcal/mol) | reaction energy (kcal/mol) |
|---|---|---|---|
| nitrone | CN1CCC(c2cccs2)O1 | 13 | -29 |
| diazomethane | c1csc(C2CCN=N2)c1 | 14 | -34 |
| cyclopentadiene | C1=C[C@@H]2C[C@H]1C[C@@H]2c1cccs1 | 16 | -25 |
| hydrogen bromide | C/C=C1/SC=CC1Br | 19 | -2 |
| pyrrole | C1=C[C@@H]2N[C@H]1C[C@@H]2c1cccs1 | 27 | -2 |
| nitric acid | ON1OCC(c2cccs2)O1 | 30 | -5 |
| phenol | O=C1C=CC=CC1CCc1cccs1 | 39 | -3 |
| hydrazine | NNCCc1cccs1 | 46 | -17 |
| methanol | COCCc1cccs1 | 54 | -14 |
| N,N-dimethylvinylamine | C=Cc1sccc1C(C)N(C)C | 63 | -20 |